Calculated reaction path (electronic energies, gas phase; from a machine-learned potential, ±1.2 kJ/mol)

OCCCl → CC=O.Cl (loss of hydrogen chloride)

9
reactant, positions in Å
C -0.328 -0.583 -0.261
C -0.200 0.850 0.198
Cl 1.332 1.552 -0.409
O 0.676 -1.411 0.278
H -0.332 -0.620 -1.354
H -1.277 -0.977 0.100
H -0.165 0.913 1.280
H -1.007 1.465 -0.191
H 1.524 -1.056 0.000

9
transition state, 251 kJ/mol above the reactant
C -0.235 -0.612 -0.443
C -0.478 0.634 0.141
Cl 1.967 1.299 -0.026
O 0.763 -1.342 -0.008
H -0.700 -0.890 -1.383
H -1.288 -0.478 0.340
H -0.127 0.829 1.137
H -1.133 1.337 -0.354
H 1.456 -0.644 0.237

9
product, 0 kJ/mol relative to the reactant
C -0.317 -0.746 -0.653
C -0.921 0.396 0.094
Cl 2.807 0.835 0.997
O 0.864 -1.019 -0.661
H -1.014 -1.369 -1.234
H -1.673 0.012 0.783
H -0.166 0.959 0.633
H -1.441 1.045 -0.612
H 2.084 0.019 0.296

Changing bonds at start, saddle and product (Å; atoms numbered as listed): C1–H6 1.09, 1.32, 2.12; C2–Cl3 1.79, 2.54, 3.86; O4–H9 0.96, 1.01, 1.87; C2–H6 2.12, 1.39, 1.09; Cl3–H9 2.65, 2.03, 1.29